Loss of hydrogen cyanide, calculated (gas phase, electronic energies; closed-shell steps only; from a machine-learned potential)

(barrier; kJ/mol)
C=NNC=C=C(C)OS → C#N.C/C(=C/C=N)OS: 149 ± 3
C=NC(CO)C(C)=C=C=O → C#N.C/C(C=C=O)=C\CO: 161 ± 3
C=NC/C=C/N → C#N.C=CCN: 196 ± 2
C=NC(O)(F)C(=O)C#N → C#N.N#C/C(O)=C(\O)F: 215 ± 3
C=NN(C)C(=O)CSC → C#N.C/N=C(/O)CSC: 222 ± 3
C=NOC(S)C(C)(C)O → C#N.CC(C)(O)C(O)S: 234 ± 3
C[Si@@H]1C=N[C@@H](C#N)O1 → C#N.C[si]1cnco1: 246 ± 3
C=N[C@@](C)(C(=O)F)[C@H](F)OC → C#N.COC(F)/C(C)=C(\O)F: 247 ± 3
BC(O)C(=C)C=N → B/C(C)=C/O.C#N: 287 ± 9
C=N[SiH2]COC → C#N.COC[SiH3]: 302 ± 2
CC[SiH2]C#N → C#N.C1C[SiH2]1: 379 ± 1
CN[SiH2]C#N → C#N.C1N[SiH2]1: 394 ± 1